Lowest calculated barriers found (electronic energies, gas phase; relative to separate molecules; products in contact; machine-learned potential)

reaction, barrier, reaction energy (kcal/mol)
C=CC(S)=C=N.CC1=C2PN2N=C1F>>C=C[C@](S)(C#N)[C@@]1(C)C(F)=NN2P[C@@H]21  7.4 ± 1.0  -47.5 ± 1.0
C=CC(S)=C=N.CC1=C2PN2N=C1F>>C=C[C@](S)(C#N)[C@]12PN1N=C(F)[C@H]2C  12.4 ± 1.0  -53.5 ± 1.0
C=CC(S)=C=N.CC1=C2PN2N=C1F>>C=CC(=[SH+])C(=N)c1c(C)c(F)nn1[PH-]  14.1 ± 1.0  -46.3 ± 2.3
C=CC(S)=C=N.CC1=C2PN2N=C1F>>C=C/C(S)=C/[NH-].C=C1C(F)=N[N+]2=[PH]=C12  47.0 ± 2.3  28.9 ± 2.2
CC(Cl)P(C)S.SC=C1CCC1>>CC(Cl)P(C)SC1(CS)CCC1  40.6 ± 2.2  -23.2 ± 0.8
CC(Cl)P(C)S.SC=C1CCC1>>C[C@H](Cl)P(C)S[C@H](S)C1CCC1  41.5 ± 2.2  -21.3 ± 0.8
CC(Cl)P(C)S.SC=C1CCC1>>CC(Cl)P(S)CC1(CS)CCC1  87.0 ± 0.8  -21.8 ± 0.8
CC(Cl)P(C)S.SC=C1CCC1>>CP(S)C(Cl)CC1(CS)CCC1  87.5 ± 0.8  -21.5 ± 0.8
NCPN.O/C=C/CCO>>NCP(N)C(CO)CCO  39.8 ± 0.7  -22.9 ± 0.7
NCPN.O/C=C/CCO>>NCP(N)C(O)CCCO  44.4 ± 0.7  -25.0 ± 0.7
NCPN.O/C=C/CCO>>NPCNC(CO)CCO  59.1 ± 0.7  -14.4 ± 0.7
NCPN.O/C=C/CCO>>NCPNC(CO)CCO  71.9 ± 0.7  -12.8 ± 0.7